Calculated relative energies of isomers, kJ/mol (gas phase, electronic energies; best shapes found; ±3 kJ/mol)

CO/C(C#CS)=C(/S)C=O  0
COC(=C=CS)C(=S)C=O  24
COC(=C=C=S)/C([SH2+])=C\[O-]  113
CO/C(C=C=[SH+])=C(/[S-])C=O  135